[4+2] cycloaddition, calculated (electronic energies, gas phase; relative to separate molecules; closed-shell steps only; ±4 kJ/mol)

barrier, reaction energy in kJ/mol
Fc1cncs1.N#C/N=C(/Cl)Br>>FC1=CN2N=C=N[C@](Cl)(Br)[C@@H]2S1  237  +235
N#CCCCl.Oc1ccccc1>>O[C@@]12C=C[C@@H](C=C1)C(CCCl)=N2  177  +86
C=CCC#N.c1ccoc1>>N#CC[C@H]1C[C@@H]2C=C[C@H]1O2  104  -61
CC(C)CC#N.Oc1ccccc1>>CC(C)CC1=N[C@H]2C=C[C@@H]1C(O)=C2  204  +115
C#N.N#CCc1ccncc1>>N#CCC1=C[C@H]2C=N[C@@H]1C=N2  173  +63
COCC#N.Nc1ccccc1>>COCC1=N[C@@]2(N)C=C[C@@H]1C=C2  169  +93
C1=CCC=C1.CC(=O)OCC#N>>CC(=O)OCC1=N[C@H]2C=C[C@@H]1C2  98  -27
C#N.Cc1ccc(CC#N)cc1>>CC1=C[C@H]2N=C[C@@H]1C=C2CC#N  180  +85
C=C(C)/C=N/Cl.C=C=NC(C)O>>CC1=CN(Cl)/C(=N\C(C)O)CC1  114  -163
N#CCc1ccc(F)cc1.c1ccoc1>>N#CC[C@]12C=CC(F)=C[C@H]1[C@@H]1C=C[C@H]2O1  164  +82
C#CC(C)N=O.FC1=CC=CC1>>C[C@H](N=O)C1=C[C@@]2(F)C=C[C@@H]1C2  78  -159
C1=CCC=C1.N#CCC(F)(F)F>>FC(F)(F)CC1=N[C@H]2C=C[C@@H]1C2  104  -28
C1=CCC=C1.N#CCc1ccncc1>>N#CCC1=C[C@H]2N=C[C@@H]1[C@H]1CC=C[C@H]12  117  -21
CSC=C1CC1.O=NC#CO>>CSC1C(O)=C=NOC12CC2  72  -202
N#CCc1ccccc1.O=CO>>N#CCC1=C[C@H]2C=C[C@@H]1O[C@H]2O  228  +148